CC(C)(C)/C=C/O with 4 partners: lowest computed barriers found (gas phase, no zero-point energy; reactants and products apart; ±3 kJ/mol)

| partner | products | barrier (kJ/mol) | reaction energy (kJ/mol) |
|---|---|---|---|
| nitric acid | CC(C)(C)CC(O)O[N+](=O)[O-] | 79 | -90 |
| hydroxylamine | CC(C)(C)CC=O.[NH3+][O-] | 87 | +69 |
| silane | CC(C)(C)/C=C/O[SiH3].[H][H] | 167 | -62 |
| phosphine | CC(C)(C)C(P)CO | 213 | -76 |